Reactions found by calculation (gas phase, no zero-point energy; reactants and products apart; from a machine-learned potential, ±0.8 kcal/mol)

reactant: CN=[C:2]=[C:3](O)S.O=NCCC[OH:1]
product: C/N=[C:2](/[O:1]CCCN=O)[CH:3](O)S
bonds: broken O1–H4; formed O1–C2, H4–C3
barrier: 40 kcal/mol
reaction energy: -40 kcal/mol

reactant: CN=C=C(O)[SH:3].O=[N:1][CH2:2]CCO
product: CN=C=C(O)[S:3][N:1]=O.OCC[CH3:2]
bonds: broken N1–C2, S3–H4; formed N1–S3, C2–H4
barrier: 44 kcal/mol
reaction energy: -8 kcal/mol